Loss of hydrogen chloride, calculated (gas phase, electronic energies; products apart; closed-shell steps only; machine-learned potential, ±0.02 eV)

(barrier, reaction energy; eV)
- C=CO[C@@H](Br)[C@@](S)(Cl)ON → C=COC(Br)C(=S)ON.Cl: 1.43, +0.19
- C=C(CCCl)N(C)N → C=CC(=C)N(C)N.Cl: 2.69, +0.82
- NCC(Cl)(Br)C1=NCC1 → Cl.NC/C(Br)=C1/CC=N1: 2.71, +0.83
- O=CC(S)(S)CCl → Cl.O=CCC(=S)S: 2.76, +0.38
- C=CC1(Cl)CC1 → C=CC1=CC1.Cl: 2.89, +1.67
- C=COC(Cl)CCl → C=COC(=C)Cl.Cl: 3.12, +0.88